Lowest calculated barriers found (gas phase, no zero-point energy; reactants and products apart)

CON=C=C=CC1(C)CCC1
1. C=O.CC1(/C=C/C#N)CCC1; energy change -243 ± 3 kJ/mol   activation energy 89 ± 4 kJ/mol  (loss of formaldehyde)
2. C#C/C=N/OC.CC1=CCC1; energy change 73 ± 3 kJ/mol   activation energy 213 ± 3 kJ/mol


C=C(Cl)/C(=C/C)CC
1. CCC1=C(Cl)CC1C; energy change 18 ± 2 kJ/mol   activation energy 166 ± 2 kJ/mol  (ring closure (ring of 4))
2. C=C=C(CC)C(C)Cl; energy change 49 ± 2 kJ/mol   activation energy 248 ± 2 kJ/mol  ([1,3] shift of a group)
3. C#C/C(=C/C)CC.Cl; energy change 127 ± 2 kJ/mol   activation energy 263 ± 3 kJ/mol  (loss of hydrogen chloride)
4. C=C.CC=C=C(C)Cl; energy change 167 ± 2 kJ/mol   activation energy 292 ± 2 kJ/mol  (loss of ethylene)
5. C=C/C(CC)=C(\C)Cl; energy change -6 ± 2 kJ/mol   activation energy 297 ± 2 kJ/mol  ([1,5] hydrogen shift)
6. C.C=CC(=C)C(=C)Cl; energy change 94 ± 2 kJ/mol   activation energy 346 ± 9 kJ/mol  (loss of methane)


BN(C)CC.C/N=C(/C)SC
1. CCN(C)BC(C)(NC)SC; energy change -68 ± 3 kJ/mol   activation energy 219 ± 3 kJ/mol  (addition)


N=CC#CCS.O=NC(=O)NF
1. N=CC(=C=CS)ONC(=O)NF; energy change -152 ± 9 kJ/mol   activation energy 70 ± 9 kJ/mol  (addition)
2. N=CC(=C=CS)C(O)(N=O)NF; energy change -78 ± 9 kJ/mol   activation energy 123 ± 9 kJ/mol  (addition)